Computed activation energies (electronic energies, gas phase; relative to separate molecules; from a machine-learned potential, ±3 kJ/mol)

Reactions of C=C(CC)CF.CC(=N)SP

| product | barrier (kJ/mol) | kind |
|---|---|---|
| CCC(C)(CF)PSC(C)=N | 149 | addition |
| CC/C(=C\F)CC(C)(N)SP | 169 | addition |
| CCC(CF)CPSC(C)=N | 296 | addition |
| C=C(CC)CF.C=C(N)SP | 321 | hydrogen shift, carried by another molecule |

Reactions of C/C(CPCO)=N/C=O

| product | barrier (kJ/mol) | kind |
|---|---|---|
| CC(=C/PCO)/N=C\O | 137 | [1,5] hydrogen shift |
| C=O.CC1(NC=O)CP1 | 156 | loss of formaldehyde |
| CC1CP(CO)OC=N1 | 189 |  |
| C=PC/C(C)=N\C=O.O | 233 | loss of water |
| C=C(C)N=C=O.OCP | 252 |  |

Reactions of C=CNC(C)(CO)C(=C)C

| product | barrier (kJ/mol) | kind |
|---|---|---|
| C/C(CO)=C(\C)CCC=N | 159 | [3,3] sigmatropic shift |
| C=C(C)C(C)(CO)/N=C/C | 259 | [1,3] hydrogen shift |
| C=C(C)/C(C)=C/O.C=CN | 329 |  |
| C=CN[C@]1(C)COC[C@H]1C | 331 |  |
| C=C/N=C(/C)CO.C=CC | 428 | loss of propene |